Calculated relative energies of isomers, kcal/mol (gas phase, electronic energies; best shapes found; ±0.6 kcal/mol)

| isomer | energy |
|---|---|
| C=C/C(C)=C(/N)Br | 0.0 |
| C=C/C(C)=C(\N)Br | 0.4 |
| CC1=CCC1(N)Br | 4.3 |
| C[C@@]12CC[C@]1(Br)N2 | 18.9 |

---

| isomer | energy |
|---|---|
| C[C@@H]1CO[C@H](C)SP1 | 0.0 |
| C=C(C)PSC(C)O | 10.4 |
| CCOCC(C)P=S | 11.7 |
| CC(=S)OCC(C)P | 16.4 |
| C=CSPC(C)CO | 16.5 |
| C/C=P\SC(C)OC | 18.6 |
| C=COCC(C)PS | 19.3 |

---

| isomer | energy |
|---|---|
| C/C(N)=C(\N)C=O | 0.0 |
| CC(=N)/C(N)=C\O | 5.5 |
| CC(=N)C(N)C=O | 8.3 |
| C[C@@]1(N)N[C@@H]1C=O | 19.6 |
| CC1=N[C@@H](O)[C@H]1N | 21.2 |
| C=C1N[C@@H](O)[C@@H]1N | 24.7 |

---

| isomer | energy |
|---|---|
| OC1CBCC1 | 0.0 |
| BC(O)/C=C/C | 26.5 |
| B[C@@H]1O[C@@H]1CC | 35.7 |
| CCC1[BH2-]C=[O+]1 | 42.0 |

---

| isomer | energy |
|---|---|
| NCC1=NCSC1 | 0.0 |
| S/C=C1/CNCN1 | 10.8 |
| CN/C(C=S)=C/N | 14.6 |
| C=N/C(=C\S)CN | 22.1 |
| C/N=C(\C=S)CN | 24.5 |
| NCC1=NCC1S | 26.2 |

---

| isomer | energy |
|---|---|
| CC(=O)OCC(C)S | 0.0 |
| CC(=O)SC(C)CO | 5.9 |
| CC(=S)OC(C)CO | 17.6 |
| C=C(O)SC(C)CO | 27.8 |

---

| isomer | energy |
|---|---|
| C[C@@]1(O)CSC[C@H]2S[C@]21C | 0.0 |
| C[C@@]1(S)C=CSC[C@@]1(C)O | 1.6 |
| C=C1[C@H](S)CSC[C@@]1(C)O | 6.0 |
| CSC[C@H]1S[C@@]1(C)C(C)=O | 9.9 |

---

| isomer | energy |
|---|---|
| C[C@@]1(S)CC[C@H](N)[C@H]1N | 0.0 |
| CC[C@H](N)[C@@H](N)C(C)=S | 13.1 |
| CC(=S)CCC(N)CN | 13.7 |

---

| isomer | energy |
|---|---|
| Cc1c[nH]c(C)c1C | 0.0 |
| Cc1cn(C)cc1C | 6.7 |
| CC1=C(C)C(C)N=C1 | 11.5 |
| CC1=CN=CC1(C)C | 16.9 |

---

| isomer | energy |
|---|---|
| CO/C(C)=C1/CC(=O)N[SiH2]1 | 0.0 |
| CO[C@]1(C)[C@@H]2C(=O)N[SiH2][C@@H]21 | 6.6 |
| CO[C@]1(C)[C@@H]2C(O)=N[SiH2][C@@H]21 | 21.0 |
| COC1(C)C=[SiH]NC(=O)C1 | 25.0 |
| CO[C@]1(C)C2=C(O)N[SiH2][C@@H]21 | 55.8 |